Calculated reactions (electronic energies, gas phase; relative to separate molecules; products apart, ions in contact; closed-shell steps only)

reactant: C[C@@H]1[C@H]2C[CH2:3][C@:2](F)(O2)[O:1]1
product: C[C@H]([C@H]1C[CH:3]=[C:2](F)O1)[OH:1]
bonds: broken O1–C2, C3–H4; formed O1–H4
barrier: 277 ± 3 kJ/mol
reaction energy: 64 ± 3 kJ/mol

reactant: CC[CH2:1]C(SBN)=[NH:2]
product: CC/[CH:1]=C(\SBN)[NH2:2]
bonds: broken C1–H3; formed N2–H3
barrier: 366 ± 2 kJ/mol
reaction energy: 13 ± 2 kJ/mol

reactant: CC[CH2:1][C:2](SBN)=[NH:3]
product: CC[CH3:1].NBS[C:2]#[N:3]
bonds: broken C1–C2, N3–H4; formed C1–H4
barrier: 430 ± 2 kJ/mol
reaction energy: 34 ± 2 kJ/mol

reactant: CC(=S)[CH:2]([NH:1]C)[F:3]
product: CC(=S)/[CH:2]=[N:1]\C.[FH:3]
bonds: broken N1–H4, C2–F3; formed F3–H4
barrier: 188 ± 2 kJ/mol
reaction energy: 66 ± 2 kJ/mol

reactant: CC([CH:3](F)[NH:2][CH3:1])=[S:4]
product: C/C(=[CH:3]\F)[SH:4].[CH2:1]=[NH:2]
bonds: broken C1–H5, N2–C3; formed S4–H5
barrier: 207 ± 2 kJ/mol
reaction energy: 114 ± 2 kJ/mol

reactant: C[NH:1]C(F)[C:2](C)=[S:3]
product: C[N:1]1[C@H](F)[C@@:2]1(C)[SH:3]
bonds: broken N1–H4; formed N1–C2, S3–H4
barrier: 266 ± 9 kJ/mol
reaction energy: 65 ± 2 kJ/mol

reactant: CN[CH:1](F)C(C)=[S:2]
product: CN/[C:1](F)=C(/C)[SH:2]
bonds: broken C1–H3; formed S2–H3
barrier: 268 ± 2 kJ/mol
reaction energy: 2 ± 2 kJ/mol

reactant: CNC(F)C([CH3:1])=[S:2]
product: CNC(F)C(=[CH2:1])[SH:2]
bonds: broken C1–H3; formed S2–H3
barrier: 270 ± 2 kJ/mol
reaction energy: 8 ± 2 kJ/mol

reactant: CC(=S)[CH:3]([NH:2][CH3:1])[F:4]
product: CC(=S)[CH:3]=[NH:2].[CH3:1][F:4]
bonds: broken C1–N2, C3–F4; formed C1–F4
barrier: 401 ± 2 kJ/mol
reaction energy: 75 ± 2 kJ/mol

reactant: CC(C=N)C[SH:1].N=[N:2]CC1CC1
product: CC(C=N)C[S-:1].N=[NH+:2]CC1CC1
bonds: broken S1–H3; formed H3–N2
barrier: 111 ± 4 kJ/mol
reaction energy: 74 ± 4 kJ/mol

reactant: CC1(C)CC[O:1][C:2]1(C)[CH3:3]
product: CC(C)(CC[OH:1])[C:2](C)=[CH2:3]
bonds: broken O1–C2, C3–H4; formed O1–H4
barrier: 272 ± 2 kJ/mol
reaction energy: 62 ± 2 kJ/mol

reactant: CC1(C)C(C)(C)[O:3][CH2:2][CH2:1]1
product: CC(C)(C(C)(C)[OH:3])[CH:1]=[CH2:2]
bonds: broken C1–H4, C2–O3; formed O3–H4
barrier: 370 ± 2 kJ/mol
reaction energy: 45 ± 2 kJ/mol

reactant: CC1(C)C[CH2:1][O:2][C:3]1(C)C
product: CC(C)(C[CH:1]=[O:2])[CH:3](C)C
bonds: broken C1–H4, O2–C3; formed C3–H4
barrier: 376 ± 9 kJ/mol
reaction energy: 18 ± 2 kJ/mol

reactant: C[C:1]1([CH3:2])CCO[C:3]1(C)C
product: C[C:1](CCO[CH:3](C)C)=[CH2:2]
bonds: broken C1–C3, C2–H4; formed C3–H4
barrier: 446 ± 2 kJ/mol
reaction energy: 82 ± 2 kJ/mol

reactant: CC1(C)OC[CH2:3][C:1]1(C)[CH3:2]
product: CC(C)(OC[CH3:3])[C:1](C)=[CH2:2]
bonds: broken C1–C3, C2–H4; formed C3–H4
barrier: 461 ± 2 kJ/mol
reaction energy: 74 ± 2 kJ/mol

reactant: O=C[C@H]1C[C@@H:3]([CH3:4])[O:2]C1=[CH2:1]
product: O=CC(C[CH:3]=[CH2:4])C([CH3:1])=[O:2]
bonds: broken O2–C3, C4–H5; formed C1–H5
barrier: 243 ± 2 kJ/mol
reaction energy: 14 ± 2 kJ/mol

reactant: C[C@@H]1C[C@H:2](C=O)C(=[CH2:1])O1
product: CC1C[C:2](C=O)=C([CH3:1])O1
bonds: broken C2–H3; formed C1–H3
barrier: 285 ± 2 kJ/mol
reaction energy: -41 ± 2 kJ/mol

reactant: C=C1O[C@H](C)C[C@@H:1]1C=[O:2]
product: C=C1OC(C)C/[C:1]1=C\[OH:2]
bonds: broken C1–H3; formed O2–H3
barrier: 292 ± 2 kJ/mol
reaction energy: 25 ± 2 kJ/mol

reactant: C=C1O[C@H](C)C[C@@H:1]1C=[O:2]
product: C=C1OC(C)C/[C:1]1=C/[OH:2]
bonds: broken C1–H3; formed O2–H3
barrier: 295 ± 2 kJ/mol
reaction energy: 19 ± 2 kJ/mol

reactant: C[C@@H]1C[C@H:3](C=[O:4])[C:2](=[CH2:1])O1
product: CC(C/[CH:3]=C/[OH:4])O[C:2]#[CH:1]
bonds: broken C1–H5, C2–C3; formed O4–H5
barrier: 309 ± 2 kJ/mol
reaction energy: 221 ± 2 kJ/mol

reactant: CSCS(=O)(=[O:1])[NH2:2]
product: CSCS(=O)([OH:1])=[NH:2]
bonds: broken N2–H3; formed O1–H3
barrier: 203 ± 2 kJ/mol
reaction energy: 108 ± 2 kJ/mol

reactant: CS[CH2:1]S(N)(=O)=[O:2]
product: CS[CH:1]=S(N)(=O)[OH:2]
bonds: broken C1–H3; formed O2–H3
barrier: 273 ± 2 kJ/mol
reaction energy: 187 ± 2 kJ/mol

reactant: CC(C)[CH+:2][CH2:1][C:4](=O)[CH3:3]
product: CC(C)[CH2:2][CH2:1][CH2:3][C:4]#[O+]
bonds: broken C1–C4, C3–H5; formed C1–C3, C2–H5
barrier: 226 ± 1 kJ/mol
reaction energy: -70 ± 1 kJ/mol

reactant: C[C@H](F)[C@@:1]1([F:2])N=C[CH2:3]O1
product: CC(F)[c:1]1nc[cH:3]o1.[FH:2]
bonds: broken C1–F2, C3–H4; formed F2–H4
barrier: 221 ± 3 kJ/mol
reaction energy: 6 ± 3 kJ/mol

reactant: C[C@H](F)[C@@:1]1([F:2])N=[CH:3]CO1
product: C[C@H](F)[C:1]1=N[C@H:3]([F:2])CO1
bonds: broken C1–F2; formed F2–C3
barrier: 235 ± 3 kJ/mol
reaction energy: 1 ± 3 kJ/mol

reactant: C[C@H](F)[C@@:1]1(F)N=[CH:2][CH2:3][O:4]1
product: CC(F)/[C:1](F)=N/[CH2:2][CH:3]=[O:4]
bonds: broken C1–O4, C3–H5; formed C2–H5
barrier: 248 ± 3 kJ/mol
reaction energy: 40 ± 3 kJ/mol

reactant: F[C@]1([C@H:2]([CH3:1])[F:3])N=CCO1
product: FC1([CH:2]=[CH2:1])N=CCO1.[FH:3]
bonds: broken C1–H4, C2–F3; formed F3–H4
barrier: 283 ± 3 kJ/mol
reaction energy: 72 ± 3 kJ/mol

reactant: F[C@@H:2]([CH3:1])[C@@:3]1(F)N=[CH:4]CO1
product: F[C:3]1=N[CH2:4]CO1.F[CH:2]=[CH2:1]
bonds: broken C1–H5, C2–C3; formed C4–H5
barrier: 308 ± 3 kJ/mol
reaction energy: 124 ± 3 kJ/mol

reactant: C[C@H:1](F)[C@@:2]1(F)N=C[CH2:3]O1
product: C[CH2:1]F.F[c:2]1nc[cH:3]o1
bonds: broken C1–C2, C3–H4; formed C1–H4
barrier: 338 ± 3 kJ/mol
reaction energy: 70 ± 3 kJ/mol

reactant: C[C:1]1(C)C[C@@H:2]1[C@H:3](N)[Br:4]
product: C[C:1](C)(C/[CH:2]=[CH:3]\N)[Br:4]
bonds: broken C1–C2, C3–Br4; formed C1–Br4
barrier: 179 ± 2 kJ/mol
reaction energy: -32 ± 2 kJ/mol

reactant: C[C:2]1([CH3:1])C[C@@H:3]1[C@H](N)Br
product: C[C:2](C[CH2:3]C(N)Br)=[CH2:1]
bonds: broken C1–H4, C2–C3; formed C3–H4
barrier: 397 ± 2 kJ/mol
reaction energy: -26 ± 2 kJ/mol

reactant: C[CH2:1][B:2]1CO[CH2:3]1
product: C/[CH:1]=[B:2]/CO[CH3:3]
bonds: broken C1–H4, B2–C3; formed C3–H4
barrier: 226 ± 2 kJ/mol
reaction energy: 87 ± 2 kJ/mol

reactant: CO/C(=C(\N)[NH:2][OH:3])[NH:1]N
product: CO/C(C(N)=[NH:2])=[N:1]\N.[OH2:3]
bonds: broken N1–H4, N2–O3; formed O3–H4
barrier: 71 ± 3 kJ/mol
reaction energy: -221 ± 3 kJ/mol

reactant: CO/C(=C(\N)[NH:3]O)[NH:1][NH2:2]
product: COC(/C(N)=[N:3]/O)=[NH:1].[NH3:2]
bonds: broken N1–N2, N3–H4; formed N2–H4
barrier: 109 ± 3 kJ/mol
reaction energy: -195 ± 3 kJ/mol